Computed reactions and their energies (gas phase, no zero-point energy; reactants and products apart; closed-shell steps only; ±0.02 eV)

reactant: CO[C@](C)(N)[C@@H](C)CN
product: C=C(N)C(C)CN.CO
reaction energy: 0.74 eV

reactant: CO[C@](C)(N)[C@@H](C)CN
product: C=C(OC)C(C)CN.N
reaction energy: 0.63 eV

reactant: CO[C@](C)(N)[C@@H](C)CN
product: CO/C(C)=C(/C)CN.N
reaction energy: 0.81 eV

reactant: CO[C@](C)(N)[C@@H](C)CN
product: C.COC(=N)C(C)CN
reaction energy: 0.19 eV

reactant: CO[C@](C)(N)[C@@H](C)CN
product: CCCN.COC(C)=N
reaction energy: 0.32 eV

reactant: CO[C@](C)(N)[C@@H](C)CN
product: C.C[C@]1(N)O[C@]1(C)CN
reaction energy: 0.62 eV

* * *

reactant: C=NNCN1CC1C
product: C#N.CC1CN1CN
reaction energy: -0.57 eV

reactant: C=NNCN1CC1C
product: C=CCNCNN=C
reaction energy: -0.27 eV

* * *

reactant: CC1(CN)OCO1
product: C=O.CC(=O)CN
reaction energy: -0.05 eV

* * *

reactant: C[C@H](N)[C@H](C)/C=C(/N)O
product: C[C@H](N)[C@H](C)C=C=O.N
reaction energy: 0.84 eV

reactant: C[C@H](N)[C@H](C)/C=C(/N)O
product: C[C@H](N)[C@H](C)CC(N)=O
reaction energy: -0.80 eV

reactant: C[C@H](N)[C@H](C)/C=C(/N)O
product: C/C=C/C(N)O.CC=N
reaction energy: 1.25 eV

reactant: C[C@H](N)[C@H](C)/C=C(/N)O
product: C/C=C/C(N)=O.CCN
reaction energy: 0.24 eV

reactant: C[C@H](N)[C@H](C)/C=C(/N)O
product: C/C=C/C(N)O.C=CN
reaction energy: 1.38 eV

reactant: C[C@H](N)[C@H](C)/C=C(/N)O
product: C[C@@H]1C[C@@](N)(O)N[C@H]1C
reaction energy: -0.47 eV

reactant: C[C@H](N)[C@H](C)/C=C(/N)O
product: C=CC(C)/C=C(/N)O.N
reaction energy: 0.95 eV

* * *

reactant: CCC1C=NOC(=S)N1C
product: CC/C=C/N=O.CN=C=S
reaction energy: 1.54 eV

reactant: CCC1C=NOC(=S)N1C
product: C=C.CN1C=CNOC1=S
reaction energy: 1.60 eV

reactant: CCC1C=NOC(=S)N1C
product: CC/C=C/N1O/C(=N/C)S1
reaction energy: 1.75 eV

reactant: CCC1C=NOC(=S)N1C
product: CCC1=[N+](C)C([S-])ON=C1
reaction energy: 1.40 eV

* * *

reactant: NCOCCS
product: C=N.OCCS
reaction energy: 0.78 eV

reactant: NCOCCS
product: C1CS1.NCO
reaction energy: 0.61 eV

reactant: NCOCCS
product: CN.O=CCS
reaction energy: 0.48 eV

reactant: NCOCCS
product: C=CS.NCO
reaction energy: 0.70 eV

reactant: NCOCCS
product: C=COCN.S
reaction energy: 0.75 eV

reactant: NCOCCS
product: CCS.NC=O
reaction energy: -0.48 eV

reactant: NCOCCS
product: C=S.COCN
reaction energy: 1.26 eV

* * *

reactant: C=CC/C(N)=N\C=C
product: N[C@]12C[C@H]1CCC=N2
reaction energy: -0.18 eV

reactant: C=CC/C(N)=N\C=C
product: C=C/C=C(N)/N=C\C
reaction energy: 0.08 eV

reactant: C=CC/C(N)=N\C=C
product: CC1CC=CC(N)=N1
reaction energy: -1.02 eV

reactant: C=CC/C(N)=N\C=C
product: C=CC.C=CN=C=N
reaction energy: 1.02 eV

* * *

reactant: C=COSO.N=c1oocc1Br
product: C=COSOC1(N)OOC=C1Br
reaction energy: -0.33 eV

* * *

reactant: CC1=C(F)CC(=N)C1
product: CC1=C(F)C=C(N)C1
reaction energy: 0.05 eV

reactant: CC1=C(F)CC(=N)C1
product: C=C1C[C@]2(N)C[C@]12F
reaction energy: 1.81 eV

reactant: CC1=C(F)CC(=N)C1
product: CC(C)=C(F)CC#N
reaction energy: 0.06 eV

reactant: CC1=C(F)CC(=N)C1
product: CC1=C=CC(=N)C1.F
reaction energy: 3.19 eV

* * *

reactant: CC(CC=O)OC=N
product: C/C=C/C=O.NC=O
reaction energy: 0.07 eV

reactant: CC(CC=O)OC=N
product: C/C=C\C=O.NC=O
reaction energy: 0.19 eV

reactant: CC(CC=O)OC=N
product: C=CCC=O.NC=O
reaction energy: 0.35 eV

reactant: CC(CC=O)OC=N
product: C=CO.C=COC=N
reaction energy: 1.56 eV

reactant: CC(CC=O)OC=N
product: C/C=C/C=O.N=CO
reaction energy: 0.54 eV

reactant: CC(CC=O)OC=N
product: C=CCC=O.N=CO
reaction energy: 0.82 eV

* * *

reactant: C=N[SiH2]CC(C)(C)Br
product: Br.C=N[SiH2]C=C(C)C
reaction energy: 0.90 eV

reactant: C=N[SiH2]CC(C)(C)Br
product: C=[NH+][SiH-]CC(C)(C)Br
reaction energy: 1.39 eV

* * *

reactant: CSC(C)C(C)(C)N=O
product: C=CSC.CC(C)=NO
reaction energy: 0.23 eV

reactant: CSC(C)C(C)(C)N=O
product: C=CC(C)(C)N=O.CS
reaction energy: 1.04 eV

reactant: CSC(C)C(C)(C)N=O
product: CSC(C)(N=O)C(C)C
reaction energy: -0.04 eV

reactant: CSC(C)C(C)(C)N=O
product: CSCCC(C)(C)N=O
reaction energy: 0.00 eV